Calculated reaction path (gas phase, no zero-point energy; from a machine-learned potential, ±3 kJ/mol)

C#C/C(COC)=C1\CC1Cl → C#CC(=C)[C@H]1C[C@H]1Cl.C=O (loss of formaldehyde)

Reactant (Å):
C 2.62 1.22 -1.27
C 1.59 0.67 -0.95
C 0.40 -0.01 -0.56
C 0.52 -1.47 -0.18
O 1.38 -1.69 0.91
C 0.86 -1.16 2.11
C -0.77 0.61 -0.51
C -1.59 1.80 -0.77
C -2.20 0.49 -0.26
Cl -3.20 -0.46 -1.35
H 3.51 1.71 -1.57
H 0.95 -2.03 -1.02
H -0.49 -1.86 0.02
H 0.78 -0.07 2.07
H -0.13 -1.58 2.33
H 1.55 -1.44 2.90
H -1.55 2.63 -0.08
H -1.79 2.06 -1.80
H -2.57 0.46 0.76

Transition state (Å), 180 kJ/mol above it:
C 2.14 1.00 -2.24
C 1.36 0.43 -1.51
C 0.40 -0.23 -0.71
C 0.61 -1.61 -0.29
O 1.34 -1.46 1.02
C 0.62 -1.05 2.04
C -0.45 0.49 0.18
C -1.17 1.76 -0.06
C -1.94 0.49 0.19
Cl -2.82 -0.26 -1.13
H 2.83 1.49 -2.88
H 1.28 -2.19 -0.91
H -0.31 -2.15 -0.06
H -0.06 0.24 1.29
H -0.31 -1.58 2.25
H 1.18 -0.58 2.84
H -1.20 2.52 0.72
H -1.16 2.14 -1.07
H -2.47 0.39 1.13

Product (Å), at -6 kJ/mol:
C 1.80 1.10 -1.12
C 0.89 0.44 -0.68
C -0.21 -0.31 -0.14
C -0.20 -1.65 -0.18
O 3.86 -1.91 0.58
C 3.33 -0.90 0.98
C -1.29 0.48 0.51
C -2.04 1.54 -0.26
C -2.75 0.31 0.19
Cl -3.31 -0.83 -1.01
H 2.62 1.64 -1.53
H 0.63 -2.18 -0.63
H -1.02 -2.22 0.23
H -1.10 0.71 1.55
H 2.36 -0.92 1.49
H 3.81 0.08 0.88
H -2.26 2.48 0.22
H -1.81 1.60 -1.32
H -3.45 0.39 1.01

Bond lengths, start to saddle to product (Å; atoms in order): C4-O5 1.41, 1.51, 4.13; C6-H14 1.09, 1.64, 4.76; C7-H14 3.09, 1.20, 1.08


C[C@@H]1C=C[C@@](C#N)(C=O)C1 → CC1=C[C@H]2[C@@H](O)[C@@]2(C#N)C1

Reactant (Å):
C 0.48 1.70 -1.79
C 0.47 1.02 -0.43
C 1.50 -0.07 -0.28
C 1.02 -1.16 0.31
C -0.44 -0.95 0.70
C -1.27 -2.13 0.45
N -1.93 -3.07 0.28
C -0.45 -0.68 2.21
O -0.67 0.41 2.68
C -0.84 0.28 -0.13
H -0.32 2.43 -1.86
H 0.34 0.96 -2.58
H 1.43 2.21 -1.97
H 0.65 1.78 0.34
H 2.53 0.05 -0.60
H 1.55 -2.07 0.54
H -0.21 -1.54 2.84
H -1.57 0.90 0.41
H -1.29 -0.05 -1.06

Transition state (Å), 187 kJ/mol above it:
C 0.48 2.02 -1.40
C 0.37 0.81 -0.53
C 1.40 -0.12 -0.31
C 0.93 -1.26 0.33
C -0.58 -1.13 0.49
C -1.39 -2.32 0.49
N -2.04 -3.28 0.51
C -0.11 -0.56 1.78
O -0.12 0.72 1.94
C -0.95 0.02 -0.46
H -0.21 2.80 -1.08
H 0.24 1.78 -2.44
H 1.48 2.43 -1.37
H 0.28 1.12 0.85
H 2.44 0.09 -0.47
H 1.49 -2.12 0.65
H 0.26 -1.20 2.57
H -1.77 0.61 -0.06
H -1.22 -0.37 -1.44

Product (Å), at 42 kJ/mol:
C 0.45 1.87 -1.73
C 0.37 0.68 -0.83
C 1.39 0.05 -0.23
C 0.94 -1.06 0.65
C -0.59 -1.07 0.49
C -1.32 -2.31 0.45
N -1.91 -3.30 0.42
C 0.06 -0.65 1.79
O -0.03 0.65 2.24
C -0.95 0.04 -0.48
H -0.16 2.69 -1.35
H 0.06 1.61 -2.72
H 1.47 2.21 -1.84
H 0.43 1.21 1.60
H 2.43 0.32 -0.34
H 1.50 -1.98 0.72
H -0.04 -1.35 2.61
H -1.64 0.76 -0.02
H -1.45 -0.35 -1.37

Changing bonds at start, saddle and product (Å; atoms numbered as listed): C2-H14 1.09, 1.41, 2.49; C4-C8 2.45, 1.92, 1.50; O9-H14 3.01, 1.23, 0.96